Calculated reaction energies (gas phase, no zero-point energy; reactants and products apart; ±0.8 kcal/mol)

From C=CN(CC(N)(O)S)C1NN1

| product | reaction energy (kcal/mol) |
|---|---|
| C[C@H]1O[C@@](N)(S)CN1C1NN1 | -10 |
| C[C@H]1S[C@@](N)(O)CN1C1NN1 | -16 |
| C=CN(CC(=O)S)C1NN1.N | 6 |
| C=CN(CC(N)=S)C1NN1.O | 0 |
| C=CN(CC(=N)O)C1NN1.S | 8 |
| C1=NN1.C=CNCC(N)(O)S | 35 |
| NC1(S)CN(C2NN2)CCO1 | -6 |

From Br.C=C(C)COCOC

| product | reaction energy (kcal/mol) |
|---|---|
| COCOCC(C)(C)Br | -21 |
| COCOCC(C)CBr | -18 |
| C=C(C)COC(Br)OC.[H][H] | 15 |

From COCOCC(C)=O.P

| product | reaction energy (kcal/mol) |
|---|---|
| COCOCC(C)(O)P | -9 |
| CC(=O)P.COCOC | 2 |